Computed reactant, transition state and product (gas phase, electronic energies; ±1.5 kJ/mol)

C=C(C)C1=C=COCO1 → C=C(C)C#CC=O.C=O (retro-[4+2] cycloaddition)

Reactant (Å):
C 0.518 2.112 0.681
C 0.908 0.881 0.313
C 2.319 0.547 -0.068
C -0.037 -0.220 0.281
C 0.181 -1.515 -0.043
C -0.891 -2.319 -0.208
O -2.067 -1.818 -0.642
C -2.141 -0.391 -0.455
O -1.366 0.075 0.616
H -0.508 2.316 0.945
H 1.231 2.922 0.727
H 2.947 1.432 -0.018
H 2.724 -0.220 0.591
H 2.356 0.145 -1.081
H -0.948 -3.373 0.011
H -3.178 -0.178 -0.225
H -1.817 0.077 -1.387

Transition state (Å), 90 kJ/mol above it:
C 0.566 2.048 0.698
C 0.993 0.846 0.288
C 2.420 0.571 -0.093
C 0.132 -0.306 0.185
C 0.114 -1.554 -0.088
C -1.018 -2.376 -0.207
O -2.053 -1.999 -0.809
C -2.259 -0.080 -0.381
O -1.530 0.190 0.610
H -0.460 2.218 0.977
H 1.264 2.870 0.766
H 3.012 1.479 -0.015
H 2.847 -0.192 0.558
H 2.478 0.192 -1.112
H -1.020 -3.371 0.242
H -3.312 -0.259 -0.194
H -1.946 0.197 -1.386

Product (Å), at -37 kJ/mol:
C 0.853 1.812 0.592
C 1.387 0.640 0.217
C 2.861 0.410 0.039
C 0.520 -0.468 -0.030
C -0.219 -1.406 -0.239
C -1.133 -2.493 -0.468
O -2.338 -2.346 -0.511
C -3.007 0.537 -0.115
O -2.554 1.298 0.705
H -0.216 1.928 0.705
H 1.494 2.662 0.785
H 3.415 1.321 0.251
H 3.210 -0.377 0.707
H 3.080 0.095 -0.981
H -0.677 -3.482 -0.603
H -3.929 -0.030 0.069
H -2.516 0.371 -1.082

Changing bonds at start, saddle and product (Å; atoms numbered as listed): C4–O9 1.40, 1.79, 3.62; O7–C8 1.44, 1.98, 2.99